Easiest reactions found, calculated (electronic energies, gas phase; products apart; ±0.6 kcal/mol)

Start: CC1CCC=C=C1CCl
1. C=CC.C=CC#CCCl; barrier 48 kcal/mol, ΔE +20 kcal/mol  (retro-[4+2] cycloaddition)
2. ClCC1=C[C@@H]2CC[C@H]1C2; barrier 83 kcal/mol, ΔE -43 kcal/mol